Loss of hydrogen sulfide, calculated (electronic energies, gas phase; products apart; closed-shell steps only)

(reaction energy, barrier; kJ/mol)
F[B-](F)(F)[OH+]CS → C=[O+][B-](F)(F)F.S: 83 ± 2, 159 ± 2
COC(C)(S)OC → C=C(OC)OC.S: 86 ± 2, 169 ± 2
CC[C@@H](F)[C@H](N)S → CCC(F)C=N.S: 79 ± 2, 180 ± 2
COC(S)(CBr)OC → COC(=CBr)OC.S: 91 ± 2, 188 ± 2
CC[C@@H](F)[C@H](N)S → CC/C(F)=C/N.S: 80 ± 2, 221 ± 2
C=C(CC)CP(C)S → C=C(/C=P/C)CC.S: 141 ± 2, 293 ± 2
CCCC(N)(O)CS → CCCCC(N)=O.S: -15 ± 2, 315 ± 2
OCC(S)CS → C=C(S)CO.S: 84 ± 2, 316 ± 2
COC(CS)OC → C=C(OC)OC.S: 77 ± 2, 346 ± 9
C[C@@]1(S)C[C@]1(C)[C@@H](S)C=O → CC1=C[C@]1(C)[C@@H](S)C=O.S: 184 ± 3, 369 ± 9